Computed activation energies (gas phase, no zero-point energy; relative to separate molecules; closed-shell steps only)

product, barrier (kcal/mol)

Reactions of CC(O)C(=O)F.CNSC=O
CNS[C@@H](O)O[C@@H](C)C(=O)F	41.9 ± 0.8
CC(OC=O)C(=O)F.CNS	46.4 ± 0.8

Reactions of C=C(O)/C(CC)=C(/C)F
CCC1=C(O)CC1(C)F	46.6 ± 0.6
C=C(O)C1(C(C)F)CC1	79.1 ± 2.1

Reactions of NC1=C(F)CC(Br)S1
Br.Nc1sccc1F	37.2 ± 0.6
NC(=S)[C@@]1(F)C[C@H]1Br	55.5 ± 2.1
N=C=C(F)CC(S)Br	74.7 ± 0.6
N=C1SC(Br)C=C1F.[H][H]	92.8 ± 0.6

Reactions of C=CC(=O)N(C)O
C=[N+]([O-])/C(O)=C\C	54.2 ± 0.5
C/C=C(/[O-])[N+](C)=O	61.1 ± 2.1
C=CC1(O)ON1C	62.1 ± 0.5
CC1ON(C)C1=O	64.6 ± 0.5
C=CC(=O)N=C.O	68.9 ± 0.5
C=C=C(O)N(C)O	72.2 ± 0.5

Reactions of C/C=C1/CON1C
C=O.CC=C=NC	32.5 ± 2.1

Reactions of N#COC(=S)Br.P[C@@H]1C[C@]12CO2
N#CO[C@@](S)(Br)P[C@@H]1C[C@]12CO2	55.7 ± 0.9